[R]C1CS1 with cyanide: calculated barriers for 18 substituents R (electronic energies, gas phase; relative to the pair in contact; lowest routes found; ±0.6 kcal/mol)

R = 4-pyridyl: [C-]#N.c1cc(C2CS2)ccn1 → N#CC(C[S-])c1ccncc1

barrier, kcal/mol
Fc1ccc(C2CS2)cc1.[C-]#N → N#CC(C[S-])c1ccc(F)cc1: 15
C[Si](C)(C)C1CS1.[C-]#N → C[Si](C)(C)C(C#N)C[S-]: 12
[C-]#N.c1cc(C2CS2)ccn1 → N#CC(C[S-])c1ccncc1: 14
O=CC1CS1.[C-]#N → N#CC(C=O)C[S-]: 10
C=CC1CS1.[C-]#N → C=CC(C#N)C[S-]: 12
BrC1CS1.[C-]#N → N#CC(Br)C[S-]: 19
OB(O)C1CS1.[C-]#N → N#CC(C[S-])B(O)O: 17
C1O[C@H]1[C@H]1CS1.[C-]#N → N#C[C@@H](C[S-])[C@H]1CO1: 16
C=CCC1CS1.[C-]#N → C=CCC(C#N)C[S-]: 14
FC(F)C1CS1.[C-]#N → N#CC(C[S-])C(F)F: 14
FC1CS1.[C-]#N → N#CC(F)C[S-]: 14
C#CC1CS1.[C-]#N → C#CC(C#N)C[S-]: 13
COC(=O)C1CS1.[C-]#N → COC(=O)C(C#N)C[S-]: 9
CC#CC1CS1.[C-]#N → CC#CC(C#N)C[S-]: 14
C1CS1.[C-]#N → N#CCC[S-]: 8
CCC1CS1.[C-]#N → CCC(C#N)C[S-]: 14
CC(=O)CC1CS1.[C-]#N → CC(=O)CC(C#N)C[S-]: 17
ClCC1CS1.[C-]#N → N#CC(C[S-])CCl: 15